Loss of formaldehyde: 13 computed examples (gas phase, no zero-point energy; products apart; closed-shell steps only)

barrier, reaction energy in kJ/mol
- C[C@@]1(CO)CNC[C@@]1(F)Cl → C=O.C[C@H]1CNC[C@@]1(F)Cl: 395 ± 3, +85 ± 3
- COC1CCC=C1C → C=O.CC1=CCCC1: 206 ± 2, +48 ± 1
- C/C=C(\C)C(Cl)OC → C=O.CC/C(C)=C\Cl: 229 ± 2, +59 ± 2
- COC(Cl)C=C=O → C=O.O=C/C=C/Cl: 238 ± 2, +50 ± 2
- OCC1=C(O)C1=S → C=O.OC1=C=C1S: 212 ± 2, +201 ± 2
- C=CC/C(=C\CCO)CO → C=CC/C(=C\C)CO.C=O: 388 ± 2, +77 ± 2
- C=C(CN)C(O)(CC)OC → C=O.CC/C(O)=C(/C)CN: 218 ± 3, +75 ± 3
- CCC(=O)N(O)CO → C=O.CC/C(O)=N\O: 133 ± 2, +112 ± 2
- C/C=N/OOC → C=O.CCN=O: 119 ± 2, -116 ± 2
- C=C1OCN(C)C1=C → C=C1C/C1=N\C.C=O: 375 ± 2, +246 ± 2
- CO/C=N/CC(C)(C)N → C=O.[CH]NCC(C)(C)N: 372 ± 3, +261 ± 3
- CC1=NC[C@@](C)(C=O)[C@@H](C)S1 → C=C1CN=C(C)SC1C.C=O: 327 ± 3, +130 ± 3
- CC#CC(C)C(C)(CO)CO → C=O.CC#C[C@@H](C)[C@@H](C)CO: 417 ± 2, +96 ± 2